Partners for COC(=O)CBr: lowest computed barriers found (gas phase, electronic energies; reactants and products apart; ±3 kJ/mol)

barrier and reaction energy in kJ/mol
hydrogen bromide → COC(O)(Br)CBr   65   7
hydrogen chloride → COC(O)(Cl)CBr   85   13
formonitrile oxide → COC1(CBr)OC=NO1   88   -111
boron trifluoride → COB(F)F.O=C(F)CBr   118   93
phosphaethene → CO/C(=C/Br)OPC   126   -31
hydrogen fluoride → COC(O)(F)CBr   129   -4
hydrazine → COC(O)(CBr)NN   135   -15
silane → COC(CBr)O[SiH3]   161   -111
ethanol → CCOC(O)(CBr)OC   163   -12
methanol → COC(O)(CBr)OC   164   -11
formic acid → COC(O)(CBr)OC=O   169   10
cyclopentadiene → CO/C(=C\Br)OC1C=CCC1   178   69
2-methoxybutadiene → C=C(OC)C(C)O/C(=C/Br)OC   188   59